[1,4] hydrogen shift, calculated (gas phase, electronic energies; closed-shell steps only; from a machine-learned potential)

(barrier, reaction energy; kcal/mol)
C=C(C#CNO)C(C)(C)SC | C=C(C=C=[NH+][O-])C(C)(C)SC | 57 ± 1 | 4 ± 1
CC(=O)C(=N)N(C)CC=O | CC(=O)/C(N)=[N+](C)/C=C\[O-] | 30 ± 1 | 9 ± 1
CC1=NN[C@@](F)(S)[C@@H]1SNN | C[C@@H]1N=[NH+][C@@](F)([S-])[C@@H]1SNN | 42 ± 1 | 27 ± 1
O/C=C1\CCCN1 | OCC1=[NH+][CH-]CC1 | 74 ± 1 | 31 ± 1
CS/C(Br)=C(\N)F | C[SH+]/C(Br)=C(\[NH-])F | 41 ± 1 | 39 ± 1
C/N=N/C(S)C(=S)N=S | C/N=N/C([S-])C(=S)[NH+]=S | 20 ± 2 | 4 ± 2